Isomers by computed energy, kJ/mol (electronic energies, gas phase; best shapes found; machine-learned potential)

| isomer | energy |
|---|---|
| CPCC(C)=O | 0 |
| C=CCOPC | 63 ± 2 |
| CP1CC1CO | 66 ± 2 |
| CP/C=C/CO | 86 ± 2 |
| CP/C=C\CO | 90 ± 2 |
| CPCC1CO1 | 127 ± 2 |

| isomer | energy |
|---|---|
| C/N=C(\F)N=O | 0 |
| C/N=C(/F)N=O | 17 ± 9 |
| CN1ON=C1F | 115 ± 2 |

| isomer | energy |
|---|---|
| C[C@H]1S[C@@H]1CBr | 0 |
| C/C(S)=C/CBr | 12 ± 2 |
| C/C=C(\S)CBr | 13 ± 2 |
| CC(S)/C=C/Br | 32 ± 2 |
| C=CC(S)CBr | 34 ± 2 |
| [CH2-]C1C(C)[S+]1Br | 244 ± 9 |

| isomer | energy |
|---|---|
| C[BH2-]/[NH+]=C(/C)COC | 0 |
| CBC(C)(N)COC | 22 ± 2 |
| C[BH2-]C(OC)C(C)=[NH2+] | 74 ± 2 |

| isomer | energy |
|---|---|
| CC(Br)C=C=CB(O)O | 0 |
| OB(O)C=C=CCCBr | 10 ± 3 |
| OB(O)/C=C/[C@H]1C[C@H]1Br | 11 ± 3 |
| OB1O[C@H]1C[C@H]1C[C@H]1Br | 146 ± 3 |

| isomer | energy |
|---|---|
| C=C1S[C@H](CC)[C@@H](C)/C1=C/C | 0 |
| C/C=C\C(C)/C(=C/C)C(C)=S | 77 ± 3 |
| CC=C=C(C)SC(C)/C=C/C | 142 ± 3 |

| isomer | energy |
|---|---|
| O=C(F)CSS | 0 |
| OC1(F)CSS1 | 73 ± 2 |
| O/C(F)=C\SS | 78 ± 2 |
| O/C(F)=C/SS | 94 ± 2 |

| isomer | energy |
|---|---|
| CC(=O)OC/C=C\C=C\CCO | 0 |
| C=C(/C=C\COC(C)=O)CCO | 11 ± 2 |
| CC(=O)O/C=C/C(C)/C=C\CO | 23 ± 2 |
| CC(=O)O/C=C/[C@H]1C[C@@H]1CCO | 38 ± 2 |

| isomer | energy |
|---|---|
| C/C=C\C=N/C(=O)C(O)=C=S | 0 |
| C[C@H]1[C@H]2N=C(C(=O)C=S)O[C@@H]12 | 2 ± 3 |
| C[C@H]1[C@H]2N=C(C(O)=C=S)O[C@@H]12 | 26 ± 3 |
| C=C[C@H]1C=N[C@H](C(O)=C=S)O1 | 55 ± 3 |
| CC1C/C1=N\C(=O)C(O)=C=S | 65 ± 3 |

| isomer | energy |
|---|---|
| CC(C)(F)CC=N | 0 |
| CC(C)(F)/C=C/N | 10 ± 2 |
| C[C@@]1(F)C[C@@H](N)C1 | 38 ± 2 |